Easiest reactions found, calculated (electronic energies, gas phase; reactants and products apart; from a machine-learned potential, ±0.7 kcal/mol)

CC(S)SCCl.NN1N2OC(=C=O)N12

| product | barrier (kcal/mol) | reaction energy (kcal/mol) | kind |
|---|---|---|---|
| C[C@H](SCCl)SC(=O)[C@H]1ON2N(N)N12 | 22.2 | -50.6 | addition |

B[C@H]1CC=C[C@]1(C)C(=O)O

| product | barrier (kcal/mol) | reaction energy (kcal/mol) | kind |
|---|---|---|---|
| BC1CCC=C1C.O=C=O | 45.9 | -6.6 | loss of carbon dioxide |
| C[C@]12C=CC[C@@H]1BO[C@H]2O | 48.4 | -19.1 |  |
| B[C@H]1C=C[C@@H]2C(O)(O)[C@]12C | 51.6 | 33.6 |  |
| B[C@H]1C=CC[C@]1(C)C(=O)O | 73.5 | -0.5 |  |
| B[C@H]1CC=C[C@H]1C.O=C=O | 75.1 | -3.0 | loss of carbon dioxide |